Lowest calculated barriers found (gas phase, electronic energies; reactants and products apart; closed-shell steps only; machine-learned potential)

Reactions of N=COC(F)(F)F.NO

| product | barrier (kJ/mol) | reaction energy (kJ/mol) |
|---|---|---|
| N=C[NH2+][O-].OC(F)(F)F | 99 ± 3 | 74 ± 3 |
| N=CON.OC(F)(F)F | 160 ± 3 | -37 ± 3 |
| NOC(N)OC(F)(F)F | 188 ± 3 | -72 ± 3 |

Reactions of N=Cc1ccc(C(F)(F)F)cc1.NO

| product | barrier (kJ/mol) | reaction energy (kJ/mol) |
|---|---|---|
| NOC(N)c1ccc(C(F)(F)F)cc1 | 183 ± 4 | -66 ± 4 |
| N=C[C@@H]1C=CC(C(F)(F)F)=C[C@H]1NO | 244 ± 4 | 65 ± 4 |
| N=CC1=CC=C(C(F)(F)F)C(NO)C1 | 259 ± 4 | 45 ± 4 |

Reactions of N=CC=O.NO

| product | barrier (kJ/mol) | reaction energy (kJ/mol) |
|---|---|---|
| N=CC(O)NO | 117 ± 2 | -80 ± 2 |
| NOC(N)C=O | 187 ± 2 | -75 ± 2 |
| N=CC(=O)[NH2+][O-].[H][H] | 206 ± 2 | 134 ± 2 |
| C=N.O=C[NH2+][O-] | 225 ± 2 | 119 ± 2 |